Calculated relative energies of isomers, kcal/mol (electronic energies, gas phase; best shapes found; ±0.6 kcal/mol)

isomer,energy
C[C@]1(CF)C=C[C@@H](F)O1,0.0
CC(/C=C/F)C(=O)CF,10.3
CC(/C=C\C(O)F)=C\F,12.7
C=C(/C=C\C(O)F)CF,15.3
C/C(=C/[C@H]1O[C@@H]1F)CF,29.3

---

isomer,energy
C=C=C(C)NBC,0.0
C#CC(C)NBC,4.4
C#C/C(C)=[NH+]/[BH2-]C,35.2